Computed reactions, easiest found (gas phase, no zero-point energy; reactants and products apart; closed-shell steps only; ±0.6 kcal/mol)

reaction, barrier, reaction energy (kcal/mol)
CO/C=C\[N+](=O)[O-]>>COC1C=[N+]([O-])O1,43.7,14.7
CO/C=C\[N+](=O)[O-]>>CO[N+](=O)/C=C\[O-],58.1,2.4
CO/C=C\[N+](=O)[O-]>>COC=C=[N+]([O-])O,60.7,36.4
CO/C=C\[N+](=O)[O-]>>CO/C=C\ON=O,64.7,1.2
O=[N+]([O-])/C=C/C(F)(F)F>>[O-][N+]1=CC(C(F)(F)F)O1,53.4,18.8
O=[N+]([O-])/C=C/C(F)(F)F>>O=NO/C=C/C(F)(F)F,58.0,-3.9
O=[N+]([O-])/C=C/C(F)(F)F>>C#CC(F)(F)F.O=NO,60.7,33.4
O=[N+]([O-])/C=C/C(F)(F)F>>[O-][N+](O)=C=CC(F)(F)F,62.8,38.0
O=[N+]([O-])/C=C\OC(F)(F)F>>O=NO/C=C\OC(F)(F)F,59.1,-2.8
O=[N+]([O-])/C=C\OC(F)(F)F>>[O-][N+](O)=C=COC(F)(F)F,60.2,35.9
O=[N+]([O-])/C=C\OC(F)(F)F>>O=[N+](/C=C\[O-])OC(F)(F)F,75.2,9.7
N.NC/C=C/[N+](=O)[O-]>>NCC(N)/C=[N+](/[O-])O,16.4,-3.5
N.NC/C=C/[N+](=O)[O-]>>N/C=C/CN.O=NO,47.0,-0.5
N.NC/C=C/[N+](=O)[O-]>>N/C=C/CN.O=[NH+][O-],47.4,7.1